Calculated relative energies of isomers, kcal/mol (gas phase, electronic energies; best shapes found)

| isomer | energy |
|---|---|
| CC1(C(=O)O)C=CC(=O)C1 | 0.0 |
| C[C@]12CC(=O)[C@H](C1)OC2=O | 3.8 ± 0.4 |
| CC1(C(=O)O)C=CC(O)=C1 | 13.5 ± 0.4 |
| CC1(C(=O)O)C=C=C(O)C1 | 61.8 ± 0.4 |

| isomer | energy |
|---|---|
| CCC#CC(=O)/C=C/CC | 0.0 |
| CCC#CC1=CC(CC)O1 | 24.3 ± 0.4 |
| CC=C=C=C1CC(CC)O1 | 26.9 ± 0.4 |
| CCC1=C=C=CC(CC)O1 | 51.0 ± 0.4 |
| CCC#C[C-]1CC(CC)=[O+]1 | 64.9 ± 2.0 |

| isomer | energy |
|---|---|
| CC1(F)OCC(S)=C1CCl | 0.0 |
| O[C@H]1CC(F)=C(CCl)[C@@H]1S | 4.3 ± 0.7 |
| C/C(F)=C(/CCl)C(S)C=O | 12.9 ± 0.7 |
| C/C(F)=C(CCl)\C(S)=C\O | 14.0 ± 0.7 |
| C/C(F)=C(/CCl)[C@H]1S[C@@H]1O | 17.0 ± 0.7 |

| isomer | energy |
|---|---|
| CC1=CCCC(O)=N1 | 0.0 |
| CC1=CC=CC(O)N1 | 7.7 ± 0.6 |
| CC1=NC(O)CC=C1 | 10.7 ± 0.6 |
| C[C@]12C[C@H]1CC(O)=N2 | 12.7 ± 0.6 |
| C=C1C=CCC(O)N1 | 14.0 ± 0.6 |
| CC1=CC(O)CC=N1 | 16.3 ± 0.6 |
| C=C/C=C(C)\N=C\O | 22.7 ± 0.6 |
| C=C/C=C(C)\N=C/O | 22.9 ± 0.6 |
| CC(=N)/C=C\CC=O | 23.6 ± 0.6 |

| isomer | energy |
|---|---|
| [N-]=[N+]=CB(O)O | 0.0 |
| N#[N+]C[B-](=O)O | 28.9 ± 0.4 |
| OB1C=NNO1 | 30.9 ± 0.4 |

| isomer | energy |
|---|---|
| CC(F)/C(O[O-])=[S+]/F | 0.0 |
| C[C@H](F)[C@@](F)([S-])[O+]=O | 0.2 ± 2.1 |
| C[C@H](F)[C@](F)([S-])[O+]=O | 0.7 ± 2.1 |
| CC(F)C(=S)OOF | 22.2 ± 0.6 |

| isomer | energy |
|---|---|
| COC(=S)[C@@H](C)[C@@H](C)[C@H](C)S | 0.0 |
| CC[C@](C)(S)[C@H](C)C(=S)OC | 0.3 ± 0.8 |
| CCC(C)(S)/C(C)=C(/S)OC | 20.5 ± 0.8 |

| isomer | energy |
|---|---|
| C=C(C)/C(C)=C/C(=O)Cl | 0.0 |
| C=C(C)C(=C)CC(=O)Cl | 1.1 ± 0.6 |
| C=C(C)C(=C)C(Cl)C=O | 16.2 ± 0.6 |
| C=C(C)C(=C)[C@H]1O[C@@H]1Cl | 31.9 ± 0.6 |
| CC1=C([C@H]2O[C@@H]2Cl)CC1 | 39.3 ± 0.6 |

| isomer | energy |
|---|---|
| O=C1ONCB(O)O1 | 0.0 |
| O=C1ONB(CO)O1 | 16.0 ± 0.6 |
| O=C1OCB(O)NO1 | 16.9 ± 0.6 |
| OC1=[O+][B-]2(CO2)NO1 | 49.3 ± 0.6 |
| O=C1ON[B-]2(CO2)[OH+]1 | 63.4 ± 0.6 |

| isomer | energy |
|---|---|
| CC(=C=C=C=O)SC=O | 0.0 |
| CC1OC(=C=C=O)C1=S | 2.6 ± 0.6 |
| C[C@]12S[C@H]1OC2=C=C=O | 12.2 ± 0.6 |
| C=C1SC1OC#CC=O | 37.1 ± 0.7 |